Loss of methane, calculated (gas phase, no zero-point energy; products apart; closed-shell steps only; from a machine-learned potential)

(barrier, reaction energy; kcal/mol)
C[C@@H](O)C[C@@H]1CC[C@H](C)O1>>C.C[C@H]1CC[C@@H](CC=O)O1  92.3 ± 0.4  15.3 ± 0.4
BC[Si@@H](N)[C@@H](C)N>>BC[SiH](N)C=N.C  80.7 ± 2.1  18.6 ± 0.5
CC(O)(CF)SN>>C.NSC(=O)CF  91.1 ± 0.5  6.3 ± 0.5
CC[C@@H](OC)[C@@H](O)OC>>C.CCC(OC)C(=O)O  106.5 ± 0.4  -16.1 ± 0.4
COC[C@@H](OC)[C@H](N)OC>>C.CO[C@@H](N)[C@H](C=O)OC  90.8 ± 0.7  -0.1 ± 0.7
CC1N=C(Cl)NO1>>C.Clc1ncon1  68.7 ± 0.5  -6.7 ± 0.5
CO/C(=C(\C)O)C(C)F>>C.CO/C(=C\F)C(C)=O  68.0 ± 0.6  11.7 ± 0.6
CNCC(C)(/C=C(\C)O)ON>>C.CNCC(C)(C=C=O)ON  93.3 ± 0.8  12.4 ± 0.8
C[C@]1(O)C[C@@](C)(O)C1>>C.CC1(O)CC(=O)C1  89.6 ± 0.4  9.9 ± 0.3
C=C(F)O[C@@H](C)[C@](C)(N)O>>C.C=C(F)OC(C)C(=N)O  102.4 ± 0.7  8.7 ± 0.7